Calculated reaction energies (gas phase, no zero-point energy; relative to separate molecules; from a machine-learned potential, ±4 kJ/mol)

**C=C1NC1SC.C=CC(O)=C=N**

| product | reaction energy (kJ/mol) |
|---|---|
| CS[C@@H]1N[C@@]12CC=C(O)C(=N)C2 | -327 |